Partners for CC(=O)S(C)(=O)=O: lowest calculated barriers found (electronic energies, gas phase; reactants and products apart; ±0.7 kcal/mol)

barrier and reaction energy in kcal/mol
dimethylamine → CC(=O)N(C)C.CS(=O)O   3   -15
ethanol → CCOC(C)=O.CS(=O)O   17   -14
hydrogen fluoride → CC(O)(F)S(C)(=O)=O   37   -11
phosphine → CC(O)(P)S(C)(=O)=O   39   -15
imidazole → C[C@](O)([C@H]1C=NC=N1)S(C)(=O)=O   40   -1